Isomers by computed energy, kcal/mol (electronic energies, gas phase; best shapes found; ±0.7 kcal/mol)

isomer,energy
CC[C@@]1(SC)C[C@@H](C)CO1,0.0
CCC1(OC)CCCCS1,0.2
CC[C@@]1(OC)C[C@H](C)CS1,1.9
C=CCC(CC)(OC)SC,22.4

---

isomer,energy
C=CC(C)(O)SC,0.0
CS/C(C)=C/CO,0.8
CS[C@@H](C)[C@@H]1CO1,12.5
C=C([CH-]CO)[SH+]C,74.0

---

isomer,energy
CCC(=O)C(ON)N(C)CC,0.0
CC[C@@H]1OCCN(C)[C@H]1ON,2.1
C=CN(C)[C@@H](ON)[C@@H](O)CC,6.5
C/C=C\C(ON)N(C)CCO,16.9

---

isomer,energy
NC=C1CC(F)C1,0.0
N[C@@H](F)[C@]12C[C@H]1C2,15.6
NCC1C/C1=C/F,19.0

---

isomer,energy
CC1(CF)CS1,0.0
C/C(F)=C\CS,2.6
C/C(=C\F)CS,4.1

---

isomer,energy
C=C(CC(C)N(C)S)C(C)=N,0.0
C=C(N)/C(C)=C\C(C)N(C)S,1.6
C=C(N)C(=C)CC(C)N(C)S,4.0
C=C(N)[C@]1(C)C[C@H](N(C)S)C1,4.3
CC(CC1=C(N)CC1)N(C)S,7.0